Isomers by computed energy, kcal/mol (gas phase, no zero-point energy; best shapes found)

CCC(=C=C(O)S)C#N < CCC(=C=CO)C#[N+][S-] < CCC1=C(C=O)C/1=N\S < CCC(C#CO)C#[N+][S-] < CC/C(C#CO)=C/N=S < CCC(=C=NS)C#CO < CCC(=C=[NH+]S)C#C[O-]
0.0, 24.1 ± 0.6, 33.3 ± 0.6, 36.3 ± 0.6, 41.7 ± 2.1, 42.6 ± 0.6, 48.8 ± 0.6

---

O=C=C=C1CC=C1Cl < C=CC(Cl)=C=C=C=O < O=C1C#CC(Cl)=CC1 < ClC1=CCOC2=C=C21
0.0, 2.1 ± 0.6, 9.6 ± 0.6, 51.2 ± 0.6